Calculated reaction energies (electronic energies, gas phase; reactants and products apart; machine-learned potential, ±0.6 kcal/mol)

C[BH:3]C.C[Si:1](C)(C)[Cl:2] → C[B:3](C)[Cl:2].C[SiH:1](C)C (exchange): broken Si1–Cl2, B3–H4; formed Si1–H4, Cl2–B3; ΔE 2.9 kcal/mol

C[BH:3]C.C[Si:2](C)(Cl)[CH3:1] → C[B:3](C)[CH3:1].C[SiH:2](C)Cl (exchange): broken C1–Si2, B3–H4; formed C1–B3, Si2–H4; ΔE 0.3 kcal/mol

C[BH:2][CH3:3].C[Si](C)(Cl)[CH3:1] → C[Si](C)(Cl)[CH2:1][BH:2]C.[CH4:3] (exchange): broken C1–H4, B2–C3; formed C1–B2, H4–C3; ΔE -5.5 kcal/mol

CB[CH3:3].C[Si:1](C)(C)[Cl:2] → CB[CH2:3][Si:1](C)(C)C.[ClH:2] (exchange): broken Si1–Cl2, C3–H4; formed Si1–C3, Cl2–H4; ΔE 23.2 kcal/mol

CC[OH:3].C[Si:1](C)(C)[Cl:2] → CC[O:3][Si:1](C)(C)C.[ClH:2] (exchange): broken Si1–Cl2, O3–H4; formed Si1–O3, Cl2–H4; ΔE 2.4 kcal/mol

CC[OH:3].C[Si:1](C)(Cl)[CH3:2] → CC[O:3][Si:1](C)(C)Cl.[CH4:2] (exchange): broken Si1–C2, O3–H4; formed Si1–O3, C2–H4; ΔE -27.9 kcal/mol

C[Si:1](C)(Cl)[CH3:2].OC[CH3:3] → C[Si:1](C)(Cl)[CH2:3]CO.[CH4:2] (exchange): broken Si1–C2, C3–H4; formed Si1–C3, C2–H4; ΔE -0.7 kcal/mol

CC[OH:3].C[Si:1](Cl)(CC(F)F)[CH3:2] → CC[O:3][Si:1](C)(Cl)CC(F)F.[CH4:2] (exchange): broken Si1–C2, O3–H4; formed Si1–O3, C2–H4; ΔE -27.8 kcal/mol

CC[OH:3].C[Si:2](C)(Cl)[CH2:1]C(F)F → CC[O:3][Si:2](C)(C)Cl.FC(F)[CH3:1] (exchange): broken C1–Si2, O3–H4; formed C1–H4, Si2–O3; ΔE -27.9 kcal/mol